Calculated reactions, lowest barriers found (electronic energies, gas phase; products apart; closed-shell steps only; machine-learned potential)

{
 "reactant": "CSC1C=CCCC1",
 "reactions_kcal_mol": [
  {
   "product": "C1=CCCCC1.C=S",
   "reaction_energy": 27.6,
   "barrier": 44.4,
   "error": 0.6
  },
  {
   "product": "C=CCC/C=C/SC",
   "reaction_energy": 22.8,
   "barrier": 89.1,
   "error": 0.6
  },
  {
   "product": "C=CCC(C=C)SC",
   "reaction_energy": 23.3,
   "barrier": 92.3,
   "error": 0.6
  }
 ]
}

{
 "reactant": "CP(C)[C@H]1C=CCC[C@@H]1CF",
 "reactions_kcal_mol": [
  {
   "product": "C=C1CCC=CC1P(C)C.F",
   "reaction_energy": 9.9,
   "barrier": 63.0,
   "error": 0.8,
   "type": "loss of hydrogen fluoride"
  },
  {
   "product": "C=C/C=C/P(C)C.C=CCF",
   "reaction_energy": 43.5,
   "barrier": 66.5,
   "error": 0.8,
   "type": "retro-[4+2] cycloaddition"
  },
  {
   "product": "CP(C)[C@@H]1[C@@H]2CC[C@@H](C2)[C@H]1F",
   "reaction_energy": -10.7,
   "barrier": 91.4,
   "error": 0.8
  }
 ]
}

{
 "reactant": "CC(=O)O[C@H]1C=CCC[C@H]1S",
 "reactions_kcal_mol": [
  {
   "product": "CC(=O)O[C@@H]1C=C[C@H](S)CC1",
   "reaction_energy": 0.1,
   "barrier": 43.6,
   "error": 0.8,
   "type": "[3,3] sigmatropic shift"
  },
  {
   "product": "CC(=O)O[C@H]1C[C@@H]2CC[C@H]1S2",
   "reaction_energy": -11.2,
   "barrier": 59.0,
   "error": 2.2
  },
  {
   "product": "CC(=O)O.SC1C=C=CCC1",
   "reaction_energy": 57.0,
   "barrier": 70.8,
   "error": 0.8,
   "type": "loss of acetic acid"
  }
 ]
}